Addition: 15 computed examples (electronic energies, gas phase; relative to separate molecules; closed-shell steps only; ±0.04 eV)

(barrier, reaction energy; eV)
CC(=O)SC#N.CC1N=CCN1 | CC1=N[C@H]([C@](C)(O)SC#N)CN1 | 1.91 | -1.11
NB[Si]12C=C1C2.O=C1C2=C1C2 | NB[Si@]12C=C1[C@H]2[C@@]12C[C@@H]1C2=O | 0.15 | -2.73
BrC1C=NC1.CN1CCON1 | CN1CCON1[C@H]1NC[C@@H]1Br | 1.74 | -0.96
C=C1CC1Br.OCC(F)CCl | F[C@H](CCl)COC[C@@H]1C[C@@H]1Br | 2.21 | -1.12
CCC(=N)N=N.NB1CC=C1Cl | CC[C@](N)(N=N)[C@@]1(Cl)C=CB1N | 1.27 | -1.02
C=C(O)CCC.O/C(=C\F)N1NO1 | CCCC(=O)CC(O)(CF)N1NO1 | 1.31 | -1.61
BC(=O)C(=C)Cl.CC(=C=N)CO | BC(=O)[C@H](Cl)C[C@@](C)(C#N)CO | 0.64 | -2.18
C=C(O)P(C)Cl.OCCSNO | CP(Cl)C(O)CONSCCO | 2.37 | -0.40
C=C1CC1Br.OCC(F)CCl | C[C@]1(OC[C@@H](F)CCl)C[C@H]1Br | 2.25 | -1.18
CC1(C=O)CN1.CC1(S)CCS1 | C[C@]1(S[C@@H](O)[C@@]2(C)CN2)CCS1 | 1.79 | -0.56
C=C=C(S)C=C.N/C=C\C=C\P | C=C=C(S)[C@H](C)[C@@H](C=N)/C=C/P | 1.40 | -0.82
CC=C=C(O)S.CP(S)OC=S | C/C=C(\C(=O)S)C(S)OP(C)S | 0.73 | -1.88
CC=C=C(O)S.CP(S)OC=S | C/C=C(\SCOP(C)S)C(O)=S | 0.77 | -1.82
CN(N)CF.CNC#N | CNC(=N)NN(C)CF | 2.15 | -0.87
CNCC(C)N.N#CC(O)N=O | CNC[C@H](C)NC(=N)[C@@H](O)N=O | 1.78 | -1.05